Calculated relative energies of isomers, kcal/mol (electronic energies, gas phase; best shapes found; machine-learned potential)

isomer,energy
C[C@@H]1C[C@]12CCCS2,0
C=CC/C(=C/C)SC,12 ± 1
C=CC/C(=C\C)SC,12 ± 1
C=C[C@@]1(SC)C[C@H]1C,17 ± 1
C=C=C(CCC)SC,21 ± 1

isomer,energy
COCSCC(C)(C)O,0
COCOC(C)(C)CS,8 ± 1
CCC(C)(S)OCOC,8 ± 1

isomer,energy
BC(CCCCO)OC,0
[BH3-]C(/C=[O+]/C)CCCO,12 ± 1
[BH3-]C(CCCCO)[O+]=C,40 ± 1

isomer,energy
C=NC(=C)N(C=N)C(=S)C#N,0
C=C=NCN/C=N\C(=S)C#N,4 ± 1
C=N/C(CN=C=C=S)=N\C=N,44 ± 2
N=CN1C(=S)C2=NCN=C1C2,62 ± 1